Isomers by computed energy, eV (electronic energies, gas phase; best shapes found; ±0.03 eV)

isomer,energy
OC[C@H](F)C1=C[C@H](O)CC1,0.00
O[C@@H]1CC[C@]2(C1)OC[C@@H]2F,0.36
C=C(CCC=O)C(F)CO,0.41

---

isomer,energy
CC#CC(C)(C=S)C(N)=O,0.00
CC(=C=C(C)NC=O)C=S,0.12
CC(=C=C(C)OC=N)C=S,0.93
CC#C[C@](C)(C=S)[C@@H]1NO1,3.07

---

isomer,energy
CCC(C)COC(N)=O,0.00
CCC(CO)CC(N)=O,0.31
CC[C@H]1CO[C@](N)(O)C1,0.70
CCC(CO)CC(=N)O,0.92
CCC(/C=C(\N)O)CO,1.36

---

isomer,energy
C=NC(O)(C=O)CNC,0.00
C=NCC(O)(CO)N=C,0.08
C=NC1(O)CON(C)C1,1.32
C=NC(=O)CN(C)OC,1.50

---

isomer,energy
CC/C(C=O)=C(\C)N(Br)C#N,0.00
CC/C(C=O)=C(/C)N(Br)C#N,0.02
CCC1=COC1(C)N(Br)C#N,0.83
CCC1=C(C)OC1N=C=NBr,0.86

---

isomer,energy
C[C@@H](Cl)[C@@H](S)COC(N)N,0.00
C[C@H](S)[C@H](Cl)COC(N)N,0.03
C[C@@H](COC(N)N)[C@H](S)Cl,0.14

---

isomer,energy
CC/C=C(\C=N\C)C(C)=O,0.00
CCCC(=C=NC)C(C)=O,0.14
CCC/C(C1=NC1)=C(\C)O,0.81
C=C([O-])C(C#[N+]C)CCC,2.12

---

isomer,energy
CSC(=N)CCC(Cl)C(=N)O,0.00
CS[C@]1(N)CC[C@H](Cl)C(=N)O1,0.04
CSC1(N)CCC(Cl)=C(N)O1,0.13
CS[C@@](N)(O)CC[C@H](Cl)C#N,0.25

---

isomer,energy
NCC1=CSCC1Br,0.00
NCC1=CCSC1Br,0.08
Br[C@H]1SCC[C@@]12CN2,0.64

---

isomer,energy
CCC(CS)C(C)=O,0.00
CC(=O)CCCCS,0.04
C[C@]1(O)CC[C@H]1CS,0.64